Lowest calculated barriers found (gas phase, no zero-point energy; products apart; from a machine-learned potential)

**CC1=CNC2=C1N(P)O2**

| product | barrier (kcal/mol) | reaction energy (kcal/mol) |
|---|---|---|
| CC1=CNC(=O)/C1=N/P | 6.0 ± 2.1 | -88.3 ± 0.6 |
| CC1=CNC(=O)/C1=N\P | 9.2 ± 2.2 | -93.4 ± 0.6 |

**O=C(S)[C@H]1CC[C@@H]1CCl**

| product | barrier (kcal/mol) | reaction energy (kcal/mol) |
|---|---|---|
| OC(=S)[C@H]1CC[C@@H]1CCl | 31.7 ± 0.6 | 2.8 ± 0.6 |
| O/C(S)=C/CC/C=C/Cl | 62.8 ± 0.7 | 17.8 ± 0.6 |
| C=C1CCC1C(=O)S.Cl | 65.7 ± 0.6 | 21.8 ± 0.6 |
| ClCC1CCC1.O=C=S | 72.3 ± 0.6 | -3.7 ± 0.6 |
| O/C(S)=C1\CCC1CCl | 73.3 ± 0.6 | 18.8 ± 0.6 |